Easiest reactions found, calculated (electronic energies, gas phase; relative to separate molecules; machine-learned potential, ±3 kJ/mol)

C/C=C\C(C)F.C=C1SC1N

| product | barrier (kJ/mol) | reaction energy (kJ/mol) |
|---|---|---|
| C=C[C@H](C[C@@H]1S[C@@H]1N)[C@@H](C)F | 157 | -118 |